Computed reactions and barriers (gas phase, no zero-point energy; reactants and products apart; closed-shell steps only)

O=[C:1]=[C:2]1NCN1.OC1C[C:4](Br)=[CH:3]1 → O=[C:1]1[C:2]2(NCN2)[C@@:4]2(Br)C[C@H](O)[C@@H:3]12 ([2+2] cycloaddition): formed C1–C3, C2–C4; activation energy 3 ± 1 kcal/mol   ΔE -50 ± 1 kcal/mol

C(=[O:1])=[C:2]1NCN1.OC1C[C:4](Br)=[CH:3]1 → O[C@H]1C[C@:4]2(Br)[C:2]3([C][O:1][C@H:3]12)NCN3 ([3+2] cycloaddition): formed O1–C3, C2–C4; activation energy 15 ± 1 kcal/mol   ΔE -11 ± 1 kcal/mol

BrC1=C[CH:4]([OH:3])C1.C1NC(=[C:2]=[O:1])N1 → BrC1=C[C:4](=[O:3])C1.C1NC(=[CH:2][OH:1])N1 (exchange): broken O3–H5, C4–H6; formed O1–H5, C2–H6; activation energy 20 ± 1 kcal/mol   ΔE -26 ± 1 kcal/mol


NO[CH2:1][O:2]/[C:3](=N/CO)[N:4]=O → NO[CH2:1][N:4]=O.OCN=[C:3]=[O:2] (fragmentation): broken C1–O2, C3–N4; formed C1–N4; activation energy 47 ± 2 kcal/mol   ΔE -9 ± 2 kcal/mol

NOCO/C(N=O)=[N:1]/[CH2:2][OH:3] → NOCOC(N=O)=[NH:1].[CH2:2]=[O:3] (loss of formaldehyde): broken N1–C2, O3–H4; formed N1–H4; activation energy 50 ± 2 kcal/mol   ΔE 13 ± 2 kcal/mol


C[CH2:4][NH:3][O:2]C(CNO)=[CH2:1] → C[CH:4]=[NH:3].ONCC([CH3:1])=[O:2] (fragmentation): broken O2–N3, C4–H5; formed C1–H5; activation energy 27 ± 1 kcal/mol   ΔE -35 ± 1 kcal/mol

C=C(ONCC)[CH2:1][NH:2][OH:3] → C=C(ONCC)[CH:1]=[NH:2].[OH2:3] (loss of water): broken C1–H4, N2–O3; formed O3–H4; activation energy 59 ± 1 kcal/mol   ΔE -28 ± 1 kcal/mol


C[NH:3]C1=[CH:4]SC1.SS[C:1]1=[N:2]NC1 → C/[N:3]=C1/CS[C@H:4]1[C@@:1]1(SS)CN[NH:2]1 (addition): broken N3–H5; formed C1–C4, N2–H5; activation energy 22 ± 1 kcal/mol   ΔE -24 ± 1 kcal/mol

C[NH:3]C1=[CH:4]SC1.SS[C:1]1=[N:2]NC1 → C/[N:3]=C1/CS[C@H:4]1[C@:1]1(SS)CN[NH:2]1 (addition): broken N3–H5; formed C1–C4, N2–H5; activation energy 28 ± 1 kcal/mol   ΔE -26 ± 1 kcal/mol

CN[C:3]1=[CH:4]SC1.SSC1=[N:1]N[CH2:2]1 → CN[C:3]1([N:1]2N[CH:2]=C2SS)CS[CH2:4]1 (addition): broken C2–H5; formed N1–C3, H5–C4; activation energy 34 ± 1 kcal/mol   ΔE -17 ± 1 kcal/mol


C=CC/[CH:1]=[CH:2]\Cl.CO[PH:4]C#[CH:3] → C=CC[CH:1]([CH2:2]Cl)[CH:3]=C=[P:4]OC (addition): broken P4–H5; formed C1–C3, C2–H5; activation energy 31 ± 1 kcal/mol   ΔE -29 ± 1 kcal/mol

COP[C:4]#[CH:3].Cl/C=C\[CH2:2]C=[CH2:1] → COP/[CH:4]=[CH:3]/[CH2:1]/C=[CH:2]/C=C\Cl (addition): broken C2–H5; formed C1–C3, H5–C4; activation energy 38 ± 1 kcal/mol   ΔE -37 ± 1 kcal/mol

C#C[PH:3]OC.C=CC/[CH:1]=[CH:2]\Cl → C#C[P:3](OC)[CH:2](Cl)[CH2:1]CC=C (addition): broken P3–H4; formed C1–H4, C2–P3; activation energy 68 ± 1 kcal/mol   ΔE -28 ± 1 kcal/mol


CC/[C:1](N)=[C:2](\N)C(N)[SH:3] → CC[C@H:1](N)[C@@:2]1(N)[C@H](N)[S:3]1 (rearrangement): broken S3–H4; formed C1–H4, C2–S3; activation energy 33 ± 1 kcal/mol   ΔE -2 ± 1 kcal/mol

CC/C(N)=C(\N)C([NH2:1])[SH:2] → CC/C(N)=C(\N)C([NH3+:1])[S-:2] ([1,3] hydrogen shift): broken S2–H3; formed N1–H3; activation energy 34 ± 1 kcal/mol   ΔE 14 ± 1 kcal/mol

N/C(=C(\C(N)S)[NH2:3])[CH2:2][CH3:1] → NC(C(C(N)S)=[NH:3])=[CH2:2].[CH4:1] (loss of methane): broken C1–C2, N3–H4; formed C1–H4; activation energy 69 ± 1 kcal/mol   ΔE 15 ± 1 kcal/mol